Calculated reactions and barriers (gas phase, no zero-point energy; reactants and products apart; closed-shell steps only; machine-learned potential)

reactant: C=C1C(=C=S)[C@@H:1]2C[C@H]1C[O:2]2
product: C=C1C(C#[S+])=[CH:1]CC1C[O-:2]
bonds: broken C1–O2
barrier: 285 ± 9 kJ/mol
reaction energy: 261 ± 9 kJ/mol

reactant: C=C1[C@@H]2CO[C@@H:2](C2)[C:1]1=C=S
product: C=C(C1CO[C:2]C1)[CH:1]=C=S
bonds: broken C1–C2, C2–H3; formed C1–H3
barrier: 295 ± 3 kJ/mol
reaction energy: 203 ± 3 kJ/mol

reactant: C=C1C(=[C:1]=S)[C@@H:2]2C[C@H]1[CH2:3][O:4]2
product: C=C1C([CH:1]=S)=[CH:2]CC1[CH:3]=[O:4]
bonds: broken C2–O4, C3–H5; formed C1–H5
barrier: 319 ± 3 kJ/mol
reaction energy: -49 ± 3 kJ/mol

reactant: S=C=C1[C@H]2OC[C@@H]([C:2]1=[CH2:1])[CH2:3]2
product: S=C=C1[C@H]2OC[C@H]3[C@:2]1([CH3:1])[C@@H:3]23
bonds: broken C3–H4; formed C1–H4, C2–C3
barrier: 390 ± 9 kJ/mol
reaction energy: 108 ± 3 kJ/mol

reactant: C[CH:2](C=[CH2:1])CC[N:3]=[O:4]
product: C[C:2]1=C[CH2:1][O:4][NH:3]CC1
bonds: broken C2–H5; formed C1–O4, N3–H5
barrier: 152 ± 2 kJ/mol
reaction energy: -53 ± 2 kJ/mol

reactant: C=CC(C)C[CH2:1]N=[O:2]
product: C=CC(C)C/[CH:1]=N/[OH:2]
bonds: broken C1–H3; formed O2–H3
barrier: 259 ± 2 kJ/mol
reaction energy: -66 ± 2 kJ/mol

reactant: O=NCCC([CH:2]=[CH2:1])[CH3:3]
product: O=NCC[C@H]1[C@H:2]([CH3:1])[CH2:3]1
bonds: broken C3–H4; formed C1–H4, C2–C3
barrier: 359 ± 9 kJ/mol
reaction energy: 22 ± 2 kJ/mol

reactant: CC1=[C:3]([CH2:4]C)[CH:2]1C(N)=[CH2:1]
product: CC(/[CH:2]=C(/N)[CH3:1])=[C:3]=[CH:4]C
bonds: broken C2–C3, C4–H5; formed C1–H5
barrier: 154 ± 3 kJ/mol
reaction energy: -68 ± 3 kJ/mol

reactant: CCC1=[C:3]([CH3:4])[CH:2]1C(N)=[CH2:1]
product: CCC(/[CH:2]=C(/N)[CH3:1])=[C:3]=[CH2:4]
bonds: broken C2–C3, C4–H5; formed C1–H5
barrier: 159 ± 3 kJ/mol
reaction energy: -61 ± 3 kJ/mol

reactant: CCC1=C(C)C1C(=[CH2:1])[NH2:2]
product: CCC1=C(C)C1C([CH3:1])=[NH:2]
bonds: broken N2–H3; formed C1–H3
barrier: 253 ± 3 kJ/mol
reaction energy: -23 ± 3 kJ/mol

reactant: C=N[C@@H]1[C:2]2=C[C@H:3]12.CC(C)(Cl)C[PH2:1]
product: C=N[C@@H]1[C@H:2]([PH:1]CC(C)(C)Cl)C=[CH:3]1
bonds: broken P1–H4, C2–C3; formed P1–C2, H4–C2
barrier: 46 ± 4 kJ/mol
reaction energy: -300 ± 4 kJ/mol

reactant: C[C@H](N[C@@H:1]([NH2:2])[OH:3])[C@@H](C)O
product: C[C@H](N[CH:1]=[NH:2])[C@@H](C)O.[OH2:3]
bonds: broken C1–O3, N2–H4; formed O3–H4
barrier: 191 ± 3 kJ/mol
reaction energy: 22 ± 3 kJ/mol

reactant: C[C@@H](O)[C@H](C)[NH:1][C@@H:2](N)[OH:3]
product: C[C@@H](O)[C@H](C)/[N:1]=[CH:2]/N.[OH2:3]
bonds: broken N1–H4, C2–O3; formed O3–H4
barrier: 194 ± 3 kJ/mol
reaction energy: 18 ± 3 kJ/mol

reactant: O=[CH:1][C:2](O)(O)N=[S:3]
product: O[C:2](O)=N[SH:3].[O+]#[C-:1]
bonds: broken C1–C2, C1–H4; formed S3–H4
barrier: 46 ± 9 kJ/mol
reaction energy: -126 ± 9 kJ/mol

reactant: O[C:3](N=[S:5])([CH:2]=[O:1])[OH:4]
product: O[C:3]1=N[S:5][O:1][CH:2]1[OH:4]
bonds: broken C3–O4; formed O1–S5, C2–O4
barrier: 135 ± 9 kJ/mol
reaction energy: -86 ± 9 kJ/mol

reactant: O=C[C:1](N=S)([OH:2])[OH:3]
product: O=C[C:1](N=S)=[O:2].[OH2:3]
bonds: broken C1–O3, O2–H4; formed O3–H4
barrier: 195 ± 9 kJ/mol
reaction energy: 62 ± 9 kJ/mol

reactant: O=C[C:1](O)(N=[S:3])[OH:2]
product: O=C/[C:1](O)=N/[S:3][OH:2]
bonds: broken C1–O2; formed O2–S3
barrier: 209 ± 9 kJ/mol
reaction energy: -88 ± 9 kJ/mol